Calculated reaction energies (gas phase, electronic energies; relative to the pair in contact; products in contact; ±0.8 kcal/mol)

C=[N+]([O-])[O-].CS/C=C\C#N
→ CS/C=[C-]\C#N.C[N+](=O)[O-]: ΔE = 21 kcal/mol  (hydrogen transfer between molecules)
→ CC[N+](=O)[O-].N#C/C=C\[S-]: ΔE = -23 kcal/mol  (substitution at carbon)

C=[N+]([O-])[O-].O=C(Cl)CC(F)F
→ C=[N+]([O-])OC(=O)CC(F)F.[Cl-]: ΔE = -20 kcal/mol  (substitution at carbon)
→ C=[N+]([O-])O.[O-]/C(Cl)=C\C(F)F: ΔE = 0 kcal/mol  (hydrogen transfer between molecules)
→ C[N+](=O)[O-].[O-]/C(Cl)=C/C(F)F: ΔE = -7 kcal/mol  (hydrogen transfer between molecules)
→ C[N+](=O)[O-].O=C(Cl)C[C-](F)F: ΔE = 30 kcal/mol  (hydrogen transfer between molecules)